Addition: 10 computed examples (electronic energies, gas phase; relative to separate molecules; closed-shell steps only; from a machine-learned potential, ±0.03 eV)

(barrier, reaction energy; eV)
C=C=C=CC=C.OC12C[BH-]3C1[S+]32 | C=CCC#CC[B-]12CC3(O)C1[S+]23 | 1.49 | -1.56
CC(=N)NS.NC1=CC(Br)C1 | C[C@](N)(NS)[C@@H]1C(N)=C[C@H]1Br | 1.70 | -0.63
BrC1CC=CC1.C/N=C/C(O)S | CN(/C=C(/O)S)[C@H]1CC[C@@H](Br)C1 | 1.92 | -0.49
C1=CC12CO2.C=C=C(Br)CC | C#C[C@](Br)(CC)[C@@H]1C[C@]12CO2 | 1.01 | -1.98
C=C=CCS.O=C1CP1Br | C=C(CCS)OC1=CP1Br | 1.52 | -1.17
N/C(O)=C(\N)Cl.O=CC1=NOO1 | N/C(O)=C(/Cl)NC(O)C1=NOO1 | 1.30 | -0.70
C=C(S)N(C)O.C=C([SiH3])C=O | C=C([SiH3])COCC(=S)N(C)O | 1.66 | -0.81
N=C1CP1.NO/C=C/F | NOC(CF)NC1=CP1 | 2.00 | -0.89
O=CC=C=S.OC1C=C(Br)C1 | O/C=C\C(=S)C1(O)C=C(Br)C1 | 1.87 | -1.31
C=C(Cl)C(C)C.C[C@H]1C[C@@H]1P | CC(C)[C@@H](Cl)C[C@]1(C)C[C@@H]1P | 4.10 | -1.02